Reactions found by calculation (gas phase, no zero-point energy; reactants and products apart; closed-shell steps only; from a machine-learned potential)

reactant: NCCO[CH:3]=[S:4].[SiH3][CH2:1]C=[S:2]
product: NCCO[CH:3]([S:2]/C=[CH:1]\[SiH3])[SH:4]
bonds: broken C1-H5; formed S2-C3, H5-S4
barrier: 23.6 ± 0.7 kcal/mol
reaction energy: -3.7 ± 0.7 kcal/mol

reactant: NC[CH2:3][O:4]C=[S:5].[SiH3]C[CH:1]=[S:2]
product: NC[CH2:3][CH:1](C[SiH3])[S:2][S:5]C=[O:4]
bonds: broken C3-O4; formed C1-C3, S2-S5
barrier: 43.3 ± 0.8 kcal/mol
reaction energy: -34.7 ± 0.7 kcal/mol

reactant: NC[CH2:3][O:4]C=[S:5].[SiH3]C[CH:1]=[S:2]
product: NC[CH2:3][S:2][CH:1](C[SiH3])[S:5]C=[O:4]
bonds: broken C3-O4; formed C1-S5, S2-C3
barrier: 52.9 ± 0.7 kcal/mol
reaction energy: -28.4 ± 0.7 kcal/mol

reactant: NCCO[CH:2]=[S:3].[SiH3]C[CH:1]=S
product: NCCO[CH:2]([C:1](=S)C[SiH3])[SH:3]
bonds: broken C1-H4; formed C1-C2, H4-S3
barrier: 65.7 ± 0.7 kcal/mol
reaction energy: -12.0 ± 0.7 kcal/mol

---

reactant: CC1([SiH2:1][NH:2][OH:3])COCS1
product: C[C@@]1([Si@H:1]([NH2:2])[OH:3])COCS1
bonds: broken Si1-H4, N2-O3; formed Si1-O3, N2-H4
barrier: 44.1 ± 0.6 kcal/mol
reaction energy: -88.3 ± 0.6 kcal/mol

reactant: C[C:1]1([SiH2:2][NH:3][OH:4])COCS1
product: C[C:1]1([NH:3][SiH2:2][OH:4])COCS1
bonds: broken C1-Si2, N3-O4; formed C1-N3, Si2-O4
barrier: 47.4 ± 2.1 kcal/mol
reaction energy: -71.7 ± 0.6 kcal/mol

reactant: C[C:1]1([SiH2:2]NO)COC[S:3]1
product: C[C@H:1]1COC[S:3][Si@H:2]1NO
bonds: broken C1-S3, Si2-H4; formed C1-H4, Si2-S3
barrier: 65.6 ± 0.6 kcal/mol
reaction energy: -22.5 ± 0.6 kcal/mol

reactant: CC1([SiH2:1][NH:2][OH:3])COCS1
product: CC1([SiH:1]=[NH:2])COCS1.[OH2:3]
bonds: broken Si1-H4, N2-O3; formed O3-H4
barrier: 68.6 ± 0.6 kcal/mol
reaction energy: -9.9 ± 0.6 kcal/mol

reactant: ON[SiH2][C:2]1([CH3:1])COC[S:3]1
product: ON[SiH2][C:2](COC[SH:3])=[CH2:1]
bonds: broken C1-H4, C2-S3; formed S3-H4
barrier: 69.6 ± 0.7 kcal/mol
reaction energy: 19.8 ± 0.6 kcal/mol

---

reactant: C1=[N:3][PH:4]1.CN(N)[CH:1]=[C:2]=S
product: CN(N)[CH2:1][C:2](=S)[N:3]1C=[P:4]1
bonds: broken P4-H5; formed C1-H5, C2-N3
barrier: 30.1 ± 0.6 kcal/mol
reaction energy: -19.5 ± 0.6 kcal/mol

---

reactant: CO/N=C1/S[NH:1]1.Nc1no[c:2](=[O:3])o1
product: CO/N=C1/S[N:1]1[C:2]1([OH:3])ON=C(N)O1
bonds: broken N1-H4; formed N1-C2, H4-O3
barrier: 39.7 ± 0.9 kcal/mol
reaction energy: 0.9 ± 0.9 kcal/mol

---

reactant: C[C@H]1O[C@@H:1]([SiH3])[O:2][C@@H:3]1N=[C:4]=S
product: CC(O[C:1]([SiH3])=[O:2])/[CH:3]=N\[CH:4]=S
bonds: broken C1-H5, O2-C3; formed C4-H5
barrier: 38.2 ± 0.7 kcal/mol
reaction energy: 3.3 ± 0.7 kcal/mol

reactant: C[C@@H]1[C@@H](N=C=S)O[C@H:2]([SiH3:3])[O:1]1
product: C[C@H]([C@@H](N=C=S)O[CH:2]=[SiH2:3])[OH:1]
bonds: broken O1-C2, Si3-H4; formed O1-H4
barrier: 66.3 ± 0.7 kcal/mol
reaction energy: 29.0 ± 0.7 kcal/mol

reactant: C[C@H]1O[C@@H:1]([SiH3])[O:2][C@@H:3]1N=C=S
product: CC(O[CH2:1][SiH3])[C:3](N=C=S)=[O:2]
bonds: broken C1-O2, C3-H4; formed C1-H4
barrier: 73.4 ± 0.7 kcal/mol
reaction energy: -3.1 ± 0.7 kcal/mol

reactant: [SiH3][C@@H]1O[C@H:2]([CH3:1])[C@@H:3](N=[C:4]=S)O1
product: [SiH3]C(O[CH:2]=[CH2:1])O/[CH:3]=N/[CH:4]=S
bonds: broken C1-H5, C2-C3; formed C4-H5
barrier: 78.2 ± 0.7 kcal/mol
reaction energy: 30.9 ± 0.7 kcal/mol

---

reactant: CC(=[CH2:1])[NH:2]C.CNSN=[C:3]=[O:4]
product: CNS/N=[C:3](\[CH2:1]/C(C)=[N:2]\C)[OH:4]
bonds: broken N2-H5; formed C1-C3, H5-O4
barrier: 36.6 ± 0.8 kcal/mol
reaction energy: -9.4 ± 0.8 kcal/mol